[1,3] hydrogen shift, calculated barrier (gas phase, no zero-point energy; relative to separate molecules; closed-shell steps only; from a machine-learned potential)

barrier in eV
C=C1CCN1O>>CC1=CCN1O  4.08 ± 0.02
CCN(C/C=C\F)OC>>CC[NH+](C/[C-]=C\F)OC  2.99 ± 0.03
C[C@@H](Br)C(=O)[C@]1(O)CS1>>C/C(Br)=C(\O)C1(O)CS1  3.28 ± 0.03
O=S([O-])CC(F)(F)F>>[O-]/S(O)=C/C(F)(F)F  1.71 ± 0.02
NCCC(=S)Cl>>NC/C=C(/S)Cl  2.62 ± 0.02
CCCS(=O)[O-]>>CC/C=S(/[O-])O  2.06 ± 0.02
NC(=S)Cc1ccc(C(F)(F)F)cc1>>N=C(S)Cc1ccc(C(F)(F)F)cc1  1.67 ± 0.04
CCC(C)C(F)=C=C(Br)N=O>>CC/C(C)=C(F)\C=C(\Br)N=O  2.60 ± 0.03
CC(=O)CCC=S>>CC(=O)C/C=C/S  2.66 ± 0.02
C[Si](C)(C)CC(=S)C1CO1>>C[Si](C)(C)C/C(S)=C1/CO1  2.64 ± 0.03
C1=C[C@@H]2N[C@@H]2C1.OC/N=C/S>>C1=C[C@@H]2N[C@@H]2C1.OCNC=S  1.80 ± 0.03
CC(=S)CF>>C/C(S)=C\F  2.46 ± 0.02
C#CC(=S)CC(N)=O>>C#CC(=S)CC(=N)O  2.08 ± 0.02
CC(C)(C)CC(N)=S>>CC(C)(C)/C=C(\[NH3+])[S-]  3.50 ± 0.02
N#CCCS(=O)[O-]>>N#CC/C=S(/[O-])O  2.14 ± 0.02
C=CCC(=S)CNC(C)=O>>C=CCC(=S)C/N=C(\C)O  2.11 ± 0.03
CS(=O)(=O)CC(=S)Br>>CS(=O)(=O)/C=C(\S)Br  2.25 ± 0.03
CC#CCC(=S)N(C)C>>CC#C/C=C(/[S-])[NH+](C)C  2.96 ± 0.03
CCC(C)=S>>C=C(S)CC  2.59 ± 0.02
CC(=O)NC(C)=S>>CC(=S)/N=C(\C)O  1.85 ± 0.02
COCCS(=O)[O-]>>COC/C=S(\[O-])O  1.82 ± 0.02
COCC(C)=S>>C=C(S)COC  2.56 ± 0.02
O=S([O-])CC1CC1>>[O-]/S(O)=C/C1CC1  1.97 ± 0.02
CC(C)(C)C(=S)CC1CC1>>CC(C)(C)/C(S)=C/C1CC1  2.66 ± 0.03
COC(=O)CC(=S)Br>>COC(=O)/C=C(\S)Br  2.45 ± 0.02